[1,4] hydrogen shift, calculated (gas phase, no zero-point energy; closed-shell steps only; machine-learned potential)

reaction energy in kcal/mol
C=C(CN)C(=C=O)OC → C=C(C=[NH2+])/C(=C/[O-])OC: +22.1 ± 0.6
C=C(NO)SN → C/C(=[NH+]\[O-])SN: -4.7 ± 0.4
CCC(=N)[O-] → [CH2-]CC(N)=O: +36.8 ± 0.4
O=C1NCCC1(F)S → O=C1[NH2+]CCC1(F)[S-]: +37.7 ± 0.6
CC(=O)CN=S → C=C([O-])C[NH+]=S: +21.2 ± 2.0
C=C(NO)SN → CC(NO)=S=N: +21.1 ± 0.4
NC1=CCCOC1(O)Cl → [NH2+]=C1CCCOC1([O-])Cl: +17.8 ± 0.6
CB1CC(=C=N)N=N1 → C[B-]1=N[NH+]=C(C#N)C1: -27.1 ± 0.6
O=CN(S)C1=CC1Br → O=C/[N+]([S-])=C1\CC1Br: +6.4 ± 0.6
C/C=C(\C)N1CC(C)=C1C → CC/C(C)=[N+]1\C=C(C)[C-]1C: +37.1 ± 0.7